Computed reactions, easiest found (gas phase, electronic energies; from a machine-learned potential)

C#CCCC(=O)/C=C(/O)CO

| product | barrier (kcal/mol) | reaction energy (kcal/mol) |
|---|---|---|
| C#CCC/C(O)=C/C(O)=C/O | 30.5 ± 0.5 | +7.2 ± 0.4 |
| C#CC/C=C(O)/C=C(/O)CO | 69.5 ± 0.5 | +14.1 ± 0.4 |
| OCC1(O)C=C2CCC(=C1)O2 | 71.3 ± 0.5 | +35.6 ± 0.4 |
| OC/C(O)=C\C1(O)C=C=CC1 | 79.1 ± 2.0 | +52.5 ± 2.0 |
| C=C1CCC(=C=C(O)CO)O1 | 91.4 ± 2.1 | +6.4 ± 0.5 |